Easiest reactions found, calculated (electronic energies, gas phase; reactants and products apart; closed-shell steps only)

From C=C(N)NC(C)S
1. C/C(N)=[NH+]\C(C)[S-]; barrier 0.80 ± 0.02 eV   ΔE 0.46 ± 0.02 eV  ([1,5] hydrogen shift)
2. C/C(N)=[NH+]/C(C)[S-]; barrier 1.03 ± 0.02 eV   ΔE -0.03 ± 0.02 eV  ([1,5] hydrogen shift)
3. C=C(N)[NH2+]C(C)[S-]; barrier 1.45 ± 0.02 eV   ΔE 1.02 ± 0.02 eV  ([1,3] hydrogen shift)
4. C=C(N)/N=C/C.S; barrier 1.73 ± 0.02 eV   ΔE 0.74 ± 0.02 eV  (loss of hydrogen sulfide)
5. C=CS.CC(=N)N; barrier 2.33 ± 0.02 eV   ΔE 0.51 ± 0.02 eV
6. C=C([NH3+])[N-]C(C)S; barrier 2.35 ± 0.02 eV   ΔE 1.79 ± 0.02 eV  ([1,3] hydrogen shift)

---

From C=C(Cl)C(O)Br.C=CC(=C)S
1. O[C@@H](Br)[C@@]1(Cl)CCC=C(S)C1; barrier 0.95 ± 0.03 eV   ΔE -2.14 ± 0.03 eV  ([4+2] cycloaddition)
2. C=CC(=S)C[C@@](C)(Cl)[C@H](O)Br; barrier 1.12 ± 0.03 eV   ΔE -1.24 ± 0.03 eV  (addition)
3. C=C(Cl)[C@H](Br)O[C@H](C)C(=C)S; barrier 2.08 ± 0.03 eV   ΔE -0.68 ± 0.03 eV  (addition)
4. C=C(Cl)C(Br)OC/C(S)=C\C; barrier 2.36 ± 0.03 eV   ΔE -0.59 ± 0.03 eV  (addition)

---

From C[C@@H]1N[C@]2(F)ON12
1. CC(=N)NC(=O)F; barrier 1.38 ± 0.02 eV   ΔE -3.76 ± 0.02 eV

---

From CC1=NCC1.CP(C)C1NO1
1. CP(C)[C@@H]1ON1[C@]1(C)CCN1; barrier 1.68 ± 0.03 eV   ΔE -0.85 ± 0.03 eV  (addition)

---

From O=NC1=COCC1
1. C1CC2=NOC2O1; barrier 1.49 ± 0.02 eV   ΔE 0.80 ± 0.02 eV  (ring closure (ring of 4))
2. C/C=C(\C=O)N=O; barrier 2.82 ± 0.02 eV   ΔE 0.18 ± 0.02 eV

---

From N=C1CC[BH-]2[NH2+]C1C2=O
1. N=C1CCBNC1C=O; barrier 2.64 ± 0.03 eV   ΔE -1.12 ± 0.03 eV
2. N=C1CCBNC1.[C-]#[O+]; barrier 2.74 ± 0.03 eV   ΔE -1.11 ± 0.03 eV  (loss of carbon monoxide)
3. N=C1CCB[C@@]2(O)N[C@@H]12; barrier 2.82 ± 0.03 eV   ΔE 0.90 ± 0.03 eV
4. NC1=CC[BH-]2[NH2+]C1C2=O; barrier 3.69 ± 0.03 eV   ΔE 0.03 ± 0.03 eV  ([1,3] hydrogen shift)

---

From [BH3-]O/C(OCBr)=[O+]\C
1. BOC(OC)OCBr; barrier 0.54 ± 0.02 eV   ΔE -1.08 ± 0.02 eV  ([1,3] hydrogen shift)
2. BOC(=O)OCBr.C; barrier 2.08 ± 0.03 eV   ΔE -1.69 ± 0.02 eV  (loss of methane)
3. BrCOC1=[O+]C[BH2-]O1.[H][H]; barrier 3.46 ± 0.02 eV   ΔE 0.10 ± 0.02 eV  (loss of hydrogen)

---

From CC1=C[C@@]2(CO)C[C@H]2O1
1. C=C/C(=C\C(C)=O)CO; barrier 1.86 ± 0.02 eV   ΔE -0.39 ± 0.02 eV
2. CC1C=C(CO)C=CO1; barrier 2.02 ± 0.02 eV   ΔE -0.43 ± 0.02 eV
3. C=C1C=C(CO)CCO1; barrier 3.38 ± 0.09 eV   ΔE -0.47 ± 0.02 eV
4. CC(=O)CC1(CO)C=C1; barrier 3.66 ± 0.02 eV   ΔE 1.02 ± 0.02 eV
5. C=C1OC(C)C=C1CO; barrier 3.72 ± 0.09 eV   ΔE -0.50 ± 0.02 eV
6. C[C@@H]1O[C@@H]2C[C@@]23CO[C@@H]13; barrier 3.78 ± 0.02 eV   ΔE 0.97 ± 0.02 eV